Calculated reaction energies (gas phase, electronic energies; reactants and products apart; closed-shell steps only)

From CC1CC2=NNN=C21
→ C=c1n[nH+][n-]/c1=C/C: energy change -1.4 ± 0.6 kcal/mol
→ CC1CC2=C1N=NN2: energy change 4.1 ± 0.6 kcal/mol

From CC1(OC(F)S)CNC1
→ CC1(OC=S)CNC1.F: energy change 7.0 ± 0.6 kcal/mol
→ CC1(O)CNC1.FC=S: energy change 15.8 ± 0.6 kcal/mol
→ CNCC(C)=O.FC=S: energy change 0.8 ± 0.6 kcal/mol
→ CC1=CNC1.OC(F)S: energy change 19.2 ± 0.6 kcal/mol

From O=C(F)C1=C(Cl)C1
→ FC1=C=C(Cl)CO1: energy change 20.4 ± 0.5 kcal/mol
→ F.O=C=C1C=C1Cl: energy change 47.0 ± 0.5 kcal/mol
→ O/C(F)=C1C=C\1Cl: energy change 34.6 ± 0.5 kcal/mol

From COC(=N)C(C)(F)[SiH2]N
→ COC(=N)[C@H](C)[Si@H](N)F: energy change -59.0 ± 0.6 kcal/mol
→ CC(F)(C#N)[SiH2]N.CO: energy change 17.2 ± 0.6 kcal/mol
→ CO[Si@H](N)[C@](C)(F)C=N: energy change -24.8 ± 0.6 kcal/mol
→ CO[Si@H](N)[C@@](C)(F)C=N: energy change -25.5 ± 0.6 kcal/mol
→ COC(=N)/C(C)=[SiH]/N.F: energy change 27.2 ± 0.7 kcal/mol
→ CN[SiH2]C(C)(F)C(=N)O: energy change 0.7 ± 0.6 kcal/mol
→ COC(C)([SiH2]N)C(=N)F: energy change 8.5 ± 0.6 kcal/mol

From CC(F)[SiH2]N.OCC(S)CS
→ CCF.N[SiH2]OCC(S)CS: energy change -29.0 ± 0.8 kcal/mol
→ CC(S)CS.C[C@H](F)[Si@H](N)O: energy change -47.4 ± 0.8 kcal/mol
→ C[C@H](F)[Si@H](N)S.OCCCS: energy change -27.1 ± 0.8 kcal/mol

From C=C[C@H]1CNO[C@@H]1N
→ C/C=C/CNOC=N: energy change 5.4 ± 0.6 kcal/mol
→ C=CC(C=N)CNO: energy change 9.7 ± 0.6 kcal/mol
→ C=CC1=CONC1.N: energy change 14.8 ± 0.6 kcal/mol

From C[SiH](C)CCF
→ C=C.C[SiH](C)F: energy change -20.7 ± 0.4 kcal/mol
→ C=C[SiH](C)C.F: energy change 13.7 ± 0.4 kcal/mol
→ C[Si]1(C)CC1.F: energy change 21.8 ± 0.4 kcal/mol
→ C[Si](C)=CCF.[H][H]: energy change 55.0 ± 0.4 kcal/mol
→ C=[Si](C)CCF.[H][H]: energy change 57.6 ± 0.4 kcal/mol

From O=C(/C=C\Br)CN(O)S
→ O.O=C(/C=C\Br)CN=S: energy change -6.9 ± 2.1 kcal/mol
→ CC(=O)/C=C\Br.O=NS: energy change 7.8 ± 0.6 kcal/mol